Easiest reactions found, calculated (gas phase, no zero-point energy; reactants and products apart)

From CC1C=C(Cl)N1.FC1=CCN1
* C[C@H]1C[C@](Cl)([C@@H]2CN=C2F)N1, barrier 99 ± 3 kJ/mol, ΔE -196 ± 3 kJ/mol  (addition)
* C[C@H]1N=C(Cl)[C@@H]1[C@@]1(F)CCN1, barrier 126 ± 3 kJ/mol, ΔE -200 ± 3 kJ/mol  (addition)
* C[C@H]1N[C@@H](Cl)[C@@H]1[C@@H]1CN=C1F, barrier 129 ± 3 kJ/mol, ΔE -188 ± 3 kJ/mol  (addition)

From CC1=CC(O)C(=O)O1
* CC(=O)/C=C(/O)C=O, barrier 195 ± 1 kJ/mol, ΔE 31 ± 1 kJ/mol
* CC(=O)CC(O)=C=O, barrier 248 ± 1 kJ/mol, ΔE 103 ± 1 kJ/mol
* CC1(O)C=CC(=O)O1, barrier 253 ± 1 kJ/mol, ΔE -41 ± 1 kJ/mol  ([1,3] shift of a group)
* CC(=O)CC=O.[C-]#[O+], barrier 283 ± 1 kJ/mol, ΔE 40 ± 1 kJ/mol  (loss of carbon monoxide)